Isomers, calculated energies in kcal/mol (gas phase, no zero-point energy; best shapes found; ±0.6 kcal/mol)

| isomer | energy |
|---|---|
| C[C@H](O)[C@H](O)ON=O | 0.0 |
| C[C@H](O)[C@H](O)[N+](=O)[O-] | 1.1 |
| CC(O)/C(O)=[N+](/[O-])O | 14.2 |